Computed reactions, easiest found (gas phase, electronic energies; relative to separate molecules; from a machine-learned potential)

C#N.C=C/C=C/O
1. C=CC(C=N)C=O; barrier 23.1 ± 0.5 kcal/mol, ΔE -10.5 ± 0.5 kcal/mol
2. OC1C=CCC=N1; barrier 25.6 ± 0.5 kcal/mol, ΔE -24.0 ± 0.5 kcal/mol
3. OC1C=CCN=C1; barrier 29.7 ± 0.5 kcal/mol, ΔE -19.6 ± 0.5 kcal/mol
4. N#CC/C=C\CO; barrier 34.9 ± 0.5 kcal/mol, ΔE -19.9 ± 0.5 kcal/mol
5. C/C=C\C(O)C#N; barrier 37.9 ± 0.5 kcal/mol, ΔE -18.9 ± 0.5 kcal/mol
6. C=CC(C=O)N=C; barrier 42.6 ± 0.5 kcal/mol, ΔE -3.8 ± 0.5 kcal/mol

---

C=C/C=C\C(C)=O.c1ccoc1
1. C=C[C@H]1[C@@H](C(C)=O)[C@H]2C=C[C@@H]1O2; barrier 29.4 ± 0.5 kcal/mol, ΔE -7.7 ± 0.5 kcal/mol
2. C=C/C=C\C(=O)CC1C=CCO1; barrier 67.2 ± 0.5 kcal/mol, ΔE -3.3 ± 0.5 kcal/mol

---

BC=C=CC=C.Fc1ccsc1
1. C=C/C=C1/C2[BH2-][S+]3C1C(F)=CC23; barrier 25.5 ± 0.8 kcal/mol, ΔE -21.1 ± 0.8 kcal/mol
2. [BH2-]=C/C(=C/C=C)C1[S+]=CC=C1F; barrier 28.4 ± 0.9 kcal/mol, ΔE +14.4 ± 2.2 kcal/mol
3. B/C=C1\C=CC[C@H]2C(F)=CS[C@@H]12; barrier 28.5 ± 0.9 kcal/mol, ΔE -37.7 ± 0.8 kcal/mol
4. B/C=C1\C=CC[C@H]2SC=C(F)[C@@H]12; barrier 28.7 ± 0.8 kcal/mol, ΔE -36.8 ± 0.9 kcal/mol
5. [BH2-]=C/C(=C\C=C)C1[S+]=CC=C1F; barrier 29.0 ± 0.9 kcal/mol, ΔE +14.7 ± 2.2 kcal/mol
6. B/C=C1\C=CC[C@H]2SC=C[C@@]12F; barrier 29.2 ± 0.8 kcal/mol, ΔE -40.7 ± 0.8 kcal/mol